Computed activation energies (gas phase, no zero-point energy; relative to separate molecules; machine-learned potential, ±0.04 eV)

From CNC(O)CN.FC1CC(Cl)=N1

| product | barrier (eV) |
|---|---|
| CN[C@H](CN)OC1=N[C@@H](F)C1.Cl | 1.72 |
| CN[C@H](CN)O[C@@]1(Cl)C[C@H](F)N1 | 1.96 |

From C=C(O)C(C)=N.O=c1cncno1

| product | barrier (eV) |
|---|---|
| CC(=N)[C@]1(O)C[C@H]2N=CN1OC2=O | 0.99 |
| CC(=N)C(=O)CC1(O)C=NC=NO1 | 1.16 |
| CC(=N)[C@]1(O)CN2C=N[C@H]1C(=O)O2 | 1.40 |
| C=C(O)C(=C)NC1(O)C=NC=NO1 | 1.58 |